Isomers by computed energy, kcal/mol (gas phase, electronic energies; best shapes found)

| isomer | energy |
|---|---|
| CCC(C)N(C)C=S | 0.0 |
| CC[C@@H]1C[C@@H](S)N1C | 20.3 ± 0.6 |
| CCC1CC([S-])[NH+]1C | 32.9 ± 0.6 |

| isomer | energy |
|---|---|
| CC(C)(C)CC(=O)Br | 0.0 |
| CC(C)(C)C(Br)C=O | 11.6 ± 0.6 |
| CC(C)(C)/C=C(\O)Br | 21.1 ± 0.6 |
| CC(C)(C)/C=C(/O)Br | 23.2 ± 0.6 |

| isomer | energy |
|---|---|
| COCCOCOCC(C)=O | 0.0 |
| COCCOCOCCC=O | 5.7 ± 0.4 |
| COCCOCO/C=C/CO | 16.8 ± 0.4 |
| COCCOCOCC1CO1 | 27.6 ± 0.4 |
| COCCOCOC1COC1 | 28.7 ± 0.4 |

| isomer | energy |
|---|---|
| N#CC1=COC(c2ccco2)C1 | 0.0 |
| N#C/C(C=O)=C\Cc1ccco1 | 2.0 ± 0.8 |
| N#CC(C=O)/C=C/c1ccco1 | 5.2 ± 0.8 |
| O=C[C@@H]1C2=N[C@H]3C=COC3=C[C@H]21 | 52.3 ± 0.8 |
| N#C[C@@H](C=O)[C@@H]1C=C=C[C@@H]1C=O | 75.9 ± 2.2 |

| isomer | energy |
|---|---|
| CC#C/C(=N\S)C(C)=N | 0.0 |
| C=C(N)/C(C#CC)=N/S | 2.0 ± 0.6 |
| C=C(N)C1=C=C(C)SN1 | 4.9 ± 0.6 |
| C=C1NC(=C/C)/C1=N\S | 7.5 ± 0.6 |
| C=C([NH-])C(=C=CC)N=[SH+] | 51.4 ± 2.1 |

| isomer | energy |
|---|---|
| N#CCC(=O)Br | 0.0 |
| N#C/C=C(\O)Br | 11.9 ± 0.4 |
| N#C/C=C(/O)Br | 12.9 ± 0.4 |
| N=C=CC(=O)Br | 16.4 ± 0.4 |
| C=C=NC(=O)Br | 25.5 ± 0.4 |

| isomer | energy |
|---|---|
| CCS(=O)OCOCP(C)C | 0.0 |
| CP(C)COCOCS(C)=O | 11.1 ± 0.8 |
| CP(C)COCO[CH-][S+](C)O | 40.1 ± 0.8 |
| [CH2-][S+](O)COCOCP(C)C | 41.1 ± 0.8 |

| isomer | energy |
|---|---|
| CC1=N[SiH2]C(N)C1 | 0.0 |
| C=C1CC(N)[SiH2]N1 | 0.6 ± 0.5 |
| C=C(C)N[SiH2]C=N | 12.4 ± 0.5 |
| C=C1CC([NH3+])[SiH-]N1 | 45.1 ± 0.5 |
| [CH-]=C1CC(N)[SiH2][NH2+]1 | 75.1 ± 0.5 |

| isomer | energy |
|---|---|
| CC1C=C(ON)OCC1 | 0.0 |
| C/C=C\[C@@H]1ON[C@H](C)O1 | 3.6 ± 0.6 |
| CC(/C=C\ON)CC=O | 8.3 ± 0.6 |
| C=COC(/C=C\C)ON | 21.8 ± 0.6 |

| isomer | energy |
|---|---|
| CC(C)CC(Cl)COCO | 0.0 |
| CCC(C)OCOCCCl | 6.7 ± 0.7 |
| CC(C)COCOCCCl | 8.8 ± 0.7 |